Computed reactions and barriers (gas phase, no zero-point energy; products apart; closed-shell steps only; machine-learned potential)

CC1([C:1](C)=[C:2]=O)[NH:3][O:4]1>>C[C@@]12[C@@:1](C)([C:2](=O)[O:4]1)[NH:3]2
broken N3–O4; formed C1–N3, C2–O4
energy change -37.3 ± 0.6 kcal/mol   activation energy 35.0 ± 2.2 kcal/mol

CC(=C=O)[C:1]1(C)N[O:2]1>>CC(=C=O)/[C:1](C)=[NH+]/[O-:2]
broken C1–O2
energy change -7.9 ± 0.6 kcal/mol   activation energy 36.8 ± 0.6 kcal/mol

C[C:1](=C=O)[C:2]1(C)[NH:3][O:4]1>>C[C:1](=C=O)[NH:3][C:2](C)=[O:4]
broken C1–C2, N3–O4; formed C1–N3
energy change -56.6 ± 0.6 kcal/mol   activation energy 41.4 ± 2.1 kcal/mol

CC(=C=O)[C:1]1([CH3:2])N[O:3]1>>CC(=C=O)[C:1](N[OH:3])=[CH2:2]
broken C1–O3, C2–H4; formed O3–H4
energy change -3.7 ± 0.6 kcal/mol   activation energy 55.8 ± 0.6 kcal/mol

C[C:1](=C=[O:2])[C:3]1(C)[NH:4][O:5]1>>C[C:1]#C[O:2][NH:4][C:3](C)=[O:5]
broken C1–C3, N4–O5; formed O2–N4
energy change 15.0 ± 0.6 kcal/mol   activation energy 64.4 ± 0.6 kcal/mol

* * *

NC[NH+:1]=C=[C:2]([O-])[F:3]>>NC[N:1]=C=[C:2]=O.[FH:3]
broken N1–H4, C2–F3; formed F3–H4
energy change 24.5 ± 0.5 kcal/mol   activation energy 26.6 ± 0.5 kcal/mol

* * *

S=C1P(O[NH2:1])C[C:2](CSS)=[CH:3]1>>S=C1P2C[C:2](CSS)([NH:1]O2)[CH2:3]1
broken N1–H4; formed N1–C2, C3–H4
energy change -0.4 ± 0.8 kcal/mol   activation energy 50.7 ± 0.8 kcal/mol

NOP1CC([CH2:1][S:2][SH:3])=CC1=S>>NOP1CC([CH:1]=[S:2])=CC1=S.[SH2:3]
broken C1–H4, S2–S3; formed S3–H4
energy change 22.3 ± 0.8 kcal/mol   activation energy 68.6 ± 0.8 kcal/mol

* * *

NCC(/N=C\[CH2:2]O)=[O:1]>>NC/C(=N/C=[CH:2]/O)[OH:1]
broken C2–H3; formed O1–H3
energy change 5.2 ± 0.6 kcal/mol   activation energy 35.1 ± 0.6 kcal/mol

NC[C:1](/N=C\C[OH:3])=[O:2]>>NC[C:1]1([OH:2])N=CC[O:3]1
broken O3–H4; formed C1–O3, O2–H4
energy change -6.4 ± 0.6 kcal/mol   activation energy 36.8 ± 0.6 kcal/mol

O=[C:3](/N=[CH:4]\CO)[CH2:2][NH2:1]>>O=[C:3]=N[CH2:4]CO.[NH:1]=[CH2:2]
broken N1–H5, C2–C3; formed C4–H5
energy change 11.8 ± 0.6 kcal/mol   activation energy 51.3 ± 0.6 kcal/mol

NCC(/N=[CH:2]\[CH2:3]O)=[O:1]>>NCC1=N[CH2:2][CH:3](O)[O:1]1
broken C3–H4; formed O1–C3, C2–H4
energy change -11.7 ± 0.6 kcal/mol   activation energy 51.8 ± 0.6 kcal/mol

N[CH2:1][C:2](=O)/N=C\[CH2:3]O>>N[CH3:1].O=[C:2]=N/C=[CH:3]/O
broken C1–C2, C3–H4; formed C1–H4
energy change 12.4 ± 0.6 kcal/mol   activation energy 73.6 ± 0.6 kcal/mol

* * *

C=C(C)/[C:1](C)=[O+]/[BH2-:2]C>>C=C(C)[CH:1](C)O[BH:2]C
broken B2–H3; formed C1–H3
energy change -36.9 ± 0.6 kcal/mol   activation energy 14.1 ± 0.6 kcal/mol

* * *

CC(=[O:1])[O:2][CH:3](F)[OH:4]>>CC([OH:1])=[O:2].F[CH:3]=[O:4]
broken O2–C3, O4–H5; formed O1–H5
energy change 5.6 ± 0.5 kcal/mol   activation energy 16.9 ± 0.5 kcal/mol

CC(=O)O[CH:1]([OH:2])[F:3]>>CC(=O)O[CH:1]=[O:2].[FH:3]
broken C1–F3, O2–H4; formed F3–H4
energy change 11.5 ± 0.5 kcal/mol   activation energy 43.8 ± 0.5 kcal/mol

C[C:1](=O)[O:2][CH:3](O)[F:4]>>C[C:1](=O)[F:4].O[CH:3]=[O:2]
broken C1–O2, C3–F4; formed C1–F4
energy change 4.5 ± 0.5 kcal/mol   activation energy 44.1 ± 0.5 kcal/mol

OC(F)OC([CH3:1])=[O:2]>>OC(F)OC(=[CH2:1])[OH:2]
broken C1–H3; formed O2–H3
energy change 26.4 ± 0.5 kcal/mol   activation energy 76.8 ± 0.5 kcal/mol

* * *

N#CC1=[CH:1][C@H]2O[C@@H:4]1[O:3]N=[CH:2]2>>N#CC1=[CH:4]O[C@@H]2[C@H:1]1[C@@H:2]2N=[O:3]
broken O3–C4; formed C1–C2
energy change 24.3 ± 0.7 kcal/mol   activation energy 36.5 ± 0.7 kcal/mol

N#CC1=C[C@@H:1]2C=N[O:2][C@H:3]1[O:4]2>>N#C/C(=C/[CH:1]=C\N=[O:2])[CH:3]=[O:4]
broken C1–O4, O2–C3
energy change 13.8 ± 0.7 kcal/mol   activation energy 42.3 ± 0.7 kcal/mol

N#CC1=C[C@H]2O[C@@H]1O[N:2]=[CH:1]2>>N#CC1=C[C@H]2O[C@@H]1O[NH:2][C:1]2
broken C1–H3; formed N2–H3
energy change 30.9 ± 0.7 kcal/mol   activation energy 73.1 ± 0.7 kcal/mol

N#C[C:1]1=C[C@@H:2]2C=NO[C@H]1[O:3]2>>N#C[C@@:1]12C=[C:2]1C=NO[C@H]2[OH:3]
broken C2–O3, C2–H4; formed C1–C2, O3–H4
energy change 40.5 ± 0.7 kcal/mol   activation energy 84.5 ± 0.7 kcal/mol

N#CC1=C[C@@H]2C=[N:1][O:2][C@H:3]1O2>>N#CC1=CC(C=[NH:1])O[C:3]1=[O:2]
broken N1–O2, C3–H4; formed N1–H4
energy change -52.7 ± 0.7 kcal/mol   activation energy 140.1 ± 0.8 kcal/mol

* * *

CC1(P)C[N:1](N)[CH2:2][NH:3]N1>>CC(P)(C[NH:1]N)N[N:3]=[CH2:2]
broken N1–C2, N3–H4; formed N1–H4
energy change 10.7 ± 0.7 kcal/mol   activation energy 59.5 ± 0.7 kcal/mol

CC1(P)NNC[N:2]([NH2:3])[CH2:1]1>>CC1(P)NNC[N:2]=[CH:1]1.[NH3:3]
broken C1–H4, N2–N3; formed N3–H4
energy change -10.8 ± 0.6 kcal/mol   activation energy 72.8 ± 0.6 kcal/mol

C[C:1]1(P)[CH2:2][N:3](N)CN[NH:4]1>>C/[C:1](P)=[N:4]\NC[NH+:3](N)[CH2-:2]
broken C1–C2, N4–H5; formed N3–H5
energy change 58.3 ± 0.7 kcal/mol   activation energy 76.8 ± 0.6 kcal/mol

CC1(P)C[N:1]([NH2:2])[CH2:3]NN1>>CC1(P)C[N:1]=[CH:3]NN1.[NH3:2]
broken N1–N2, C3–H4; formed N2–H4
energy change -15.1 ± 0.6 kcal/mol   activation energy 78.5 ± 0.6 kcal/mol

C[C:1]1([PH2:2])CN(N)C[NH:3][NH:4]1>>C[C:1](CN(N)C[NH:3][PH2:2])=[NH:4]
broken C1–P2, N3–N4; formed P2–N3
energy change -17.9 ± 0.6 kcal/mol   activation energy 81.5 ± 0.6 kcal/mol

C[C:1]1(P)[CH2:2]N(N)CN[NH:3]1>>C/[C:1](P)=[N:3]\NCN(N)[CH3:2]
broken C1–C2, N3–H4; formed C2–H4
energy change 6.8 ± 0.7 kcal/mol   activation energy 110.2 ± 0.6 kcal/mol